[R]C(C)=O with methanol (addition): calculated barriers for 5 substituents R (gas phase, electronic energies; relative to separate molecules; lowest routes found; machine-learned potential, ±0.3 kcal/mol)

R = difluoromethyl: CC(=O)C(F)F.CO → COC(C)(O)C(F)F

R,barrier relative to R = H / kcal/mol,reaction energy / kcal/mol
difluoromethyl,-1.5,-15.3
H,0.0,-14.7
isopropyl,+1.8,-10.4
methyl,+1.9,-11.0
cyclopropyl,+2.0,-8.4
(R = H: 31.6 kcal/mol)